Calculated start, saddle point and product (electronic energies, gas phase; ±0.5 kcal/mol)

CSCN=C(C)C → C=NC(C)C.C=S

18
reactant, positions in Å
C -2.446 0.424 -0.138
S -2.367 -1.341 -0.475
C -0.613 -1.484 -0.876
N 0.213 -1.238 0.282
C 0.942 -0.192 0.359
C 1.781 -0.023 1.591
C 1.098 0.908 -0.662
H -2.210 1.007 -1.026
H -1.772 0.688 0.676
H -3.467 0.642 0.166
H -0.486 -2.526 -1.164
H -0.394 -0.859 -1.744
H 1.519 0.902 2.108
H 2.835 0.054 1.320
H 1.639 -0.868 2.257
H 2.054 0.796 -1.176
H 1.121 1.870 -0.151
H 0.310 0.935 -1.407

18
transition state, 46 kcal/mol above the reactant
C -1.929 0.339 0.942
S -2.566 -0.869 -0.019
C -0.584 -1.406 -1.280
N -0.072 -0.208 -1.353
C 0.469 0.325 -0.204
C 1.172 1.645 -0.424
C 1.125 -0.570 0.835
H -1.574 0.101 1.940
H -0.631 0.594 0.356
H -2.283 1.356 0.801
H -1.094 -1.781 -2.159
H -0.292 -2.141 -0.537
H 2.181 1.465 -0.798
H 1.254 2.205 0.506
H 0.633 2.237 -1.158
H 2.004 -1.051 0.403
H 0.452 -1.343 1.202
H 1.446 0.026 1.686

18
product, 29 kcal/mol relative to the reactant
C -2.709 0.080 1.539
S -2.942 -1.178 0.565
C -0.139 -1.254 -1.643
N -0.053 0.002 -1.492
C 0.455 0.549 -0.236
C 1.597 1.495 -0.584
C 0.875 -0.449 0.833
H -1.861 0.130 2.216
H -0.371 1.153 0.154
H -3.389 0.926 1.552
H -0.513 -1.631 -2.589
H 0.133 -1.987 -0.884
H 2.434 0.931 -0.999
H 1.945 2.022 0.303
H 1.275 2.221 -1.326
H 1.710 -1.063 0.491
H 0.058 -1.111 1.119
H 1.203 0.093 1.719

Bond lengths, start to saddle to product (Å; atoms in order): C1–H9 1.09, 1.45, 2.92; S2–C3 1.81, 2.41, 3.57; C5–H9 2.87, 1.26, 1.10